Easiest reactions found, calculated (gas phase, electronic energies; relative to the pair in contact; products in contact; closed-shell steps only)

reaction, reaction energy, barrier (kcal/mol)
C=C1C=CC(=[O+]C)C=C1.COCBr -> C=C1C=C/C(=[O+]\C)C(CBr)C1.C=O | 3 ± 1 | 79 ± 2
CO.CP(C)[CH-]C#N -> C.COP(C)[CH-]C#N | -10 ± 1 | 55 ± 1
CO.CP(C)[CH-]C#N -> CP(C)CC#N.[CH2-]O | 49 ± 1 | 76 ± 1
C/N=C/P(C)C.C=[N+]([O-])[O-] -> C/N=C/P(C)(C)=O.C=N[O-] | -51 ± 1 | 34 ± 1